Calculated reactions, lowest barriers found (gas phase, electronic energies; reactants and products apart; closed-shell steps only)

Start: C#CC(Br)(CF)C(=C)CC

| product | barrier (kcal/mol) | reaction energy (kcal/mol) |
|---|---|---|
| C#CCC.C=C=C(Br)CF | 72.2 ± 0.7 | 35.7 ± 0.7 |
| C=C=C(Br)CF.C=C=CC | 72.6 ± 0.7 | 35.1 ± 0.7 |
| C=C1CCC(=C)C1(Br)CF | 77.5 ± 0.7 | -32.8 ± 0.7 |

---

Start: CN1CSC1C=C=N

| product | barrier (kcal/mol) | reaction energy (kcal/mol) |
|---|---|---|
| C=[N+](C)C([S-])C=C=N | 32.8 ± 0.6 | 17.1 ± 0.6 |
| CNCS/C=C/C#N | 35.9 ± 0.6 | -28.4 ± 0.6 |
| CN(/C=C/C#N)CS | 42.2 ± 0.6 | -32.5 ± 0.6 |
| C=NC.N=C=CC=S | 55.5 ± 2.1 | 11.1 ± 0.6 |
| C=NCS/C=C/C=N | 61.6 ± 0.6 | -12.8 ± 0.6 |

---

Start: C=C=C(O)Cl.C=CONF

| product | barrier (kcal/mol) | reaction energy (kcal/mol) |
|---|---|---|
| C=C(CCONF)C(=O)Cl | 21.5 ± 0.7 | -62.3 ± 0.7 |
| C=C(C(=O)Cl)C(C)ONF | 22.8 ± 0.7 | -59.0 ± 0.7 |

---

Start: CCC(=S)C([SiH3])CC

| product | barrier (kcal/mol) | reaction energy (kcal/mol) |
|---|---|---|
| CC[C@H]1[SiH2][C@]1(S)CC | 48.0 ± 0.6 | 15.3 ± 0.6 |
| C=C.CC/C(S)=C/[SiH3] | 50.4 ± 0.6 | 30.1 ± 0.6 |
| CC/C([SiH3])=C(/S)CC | 53.8 ± 0.6 | 4.9 ± 0.6 |
| C/C=C(/S)C([SiH3])CC | 59.0 ± 0.6 | 6.4 ± 0.6 |
| C/C=C/[SiH3].CCC=S | 62.4 ± 0.6 | 27.6 ± 0.6 |
| C=C.CCC([SiH3])C=S | 72.8 ± 2.1 | 31.7 ± 0.6 |

---

Start: NC1C[SiH2]C1

| product | barrier (kcal/mol) | reaction energy (kcal/mol) |
|---|---|---|
| C=CC[SiH2]N | 48.0 ± 0.4 | -21.4 ± 0.3 |
| [NH3+]C1C[SiH-]C1 | 52.9 ± 0.4 | 51.3 ± 0.4 |

---

Start: C/C=C\NBS.CNCF

| product | barrier (kcal/mol) | reaction energy (kcal/mol) |
|---|---|---|
| CN[C@H](NBS)[C@H](C)CF | 93.8 ± 0.8 | -17.3 ± 0.7 |